Isomers by computed energy, kJ/mol (gas phase, electronic energies; best shapes found; from a machine-learned potential, ±1 kJ/mol)

| isomer | energy |
|---|---|
| C=CCC(C)=O | 0 |
| C=CCCC=O | 26 |
| C1OC[C@H]2C[C@@H]12 | 54 |
| C=C/C=C/CO | 58 |
| C=C/C=C\CO | 64 |
| C=CCOC=C | 99 |
| C=CCC1CO1 | 118 |
| C=C1CC1CO | 139 |